Calculated reactions, lowest barriers found (gas phase, electronic energies; reactants and products apart; closed-shell steps only)

product, barrier, reaction energy (kJ/mol)

**ClC1=C(Cl)OC=NC1**
C#N.C=C(Cl)C(=O)Cl	154 ± 2	26 ± 2
O=C(Cl)C1(Cl)C=NC1	278 ± 2	40 ± 2
Cl[C@@H]1C=N[C@@H]2O[C@]12Cl	321 ± 2	63 ± 2
ClC1=CN[C@@H]2O[C@]12Cl	327 ± 2	65 ± 2
C=NC=O.ClC#CCl	349 ± 2	252 ± 2

**Cn1onc(SN)c1=S.NC(N)=CCF**
CN1ON=C(SN)[C@@H]1S[C@H](CF)C(=N)N	147 ± 4	-32 ± 4
CN1ON=C(SN)C1(S)N/C(N)=C/CF	212 ± 4	35 ± 4

**NC#CCON.O=c1occoc1=O**
N=C=C(CON)C1(O)OC=COC1=O	87 ± 4	-103 ± 4
NC#CCONC1(O)OC=COC1=O	132 ± 4	-52 ± 4

**C=C(C)C/C=C/CC**
CC[C@@H]1C=C[C@H](C)C1	282 ± 1	-65 ± 1
C=C1CCC(CC)C1	285 ± 8	-61 ± 1
C#CC.C=CCCC	305 ± 2	158 ± 1
CC/C=C/C=C(C)C	323 ± 1	-23 ± 1
C=C(C)/C=C/CCC	326 ± 2	-16 ± 1
C=C(C)CC1CCC1	345 ± 9	22 ± 1

**C=NC(N)(C=S)C(C)=O**
C#N.C/C(O)=C(/N)C=S	175 ± 3	-5 ± 3
C=N[C@@]1(N)C(=C)O[C@@H]1S	264 ± 3	82 ± 3
C=NC(N)(C=S)C(=C)O	298 ± 3	56 ± 3

**C=C1CN[C@@](S)([C@H](O)Br)O1**
CC(=O)CNC(=S)C(O)Br	135 ± 3	-96 ± 3
C=C(O)CNC(=S)C(O)Br	153 ± 3	-39 ± 3
C=C1CN=C(C(O)Br)O1.S	160 ± 3	31 ± 3
Br.C=C1CNC(S)(C=O)O1	164 ± 3	63 ± 3

**C/C=C(/C)C(C)CCO**
C[C@@H]1[C@H](C)CCO[C@@H]1C	311 ± 2	-58 ± 2
C=CC(C)/C(C)=C\C.O	313 ± 2	53 ± 2
C[C@@H]1[C@@H](C)CCO[C@@H]1C	317 ± 2	-53 ± 2
C=C/C(C)=C/C.CCO	333 ± 8	83 ± 2
C.C=C/C(C)=C\CCO	368 ± 2	70 ± 2
C/C=C(/C)C(C)C.C=O	396 ± 2	89 ± 2

**CC[C@@H](CC[C@@H](C)N)OC**
C.CCC(CCC=N)OC	362 ± 9	64 ± 3
C.CCC(=O)CCC(C)N	369 ± 9	-36 ± 3